Lowest calculated barriers found (gas phase, no zero-point energy; relative to separate molecules; ±0.8 kcal/mol)

Start: C=C=C1OCS1.CC1CC=NP1
  C/C(=C1\OCS1)P1N=CCC1C   activation energy 28 kcal/mol, ΔE -53 kcal/mol

---

Start: CC(N)(N)C=O.NC(O)(O)CF
  CC(N)(N)C(O)NC(O)(O)CF   activation energy 34 kcal/mol, ΔE -17 kcal/mol
  CC(N)(N)[C@@H](O)O[C@@](N)(O)CF   activation energy 36 kcal/mol, ΔE -17 kcal/mol